Calculated barriers (electronic energies, gas phase; relative to separate molecules; ±3 kJ/mol)

Start: CC(C)=C=C(CCl)NCO

| product | barrier (kJ/mol) |
|---|---|
| C=O.CC(C)=CC(=N)CCl | 121 |
| C=O.CC(C)=C=C(N)CCl | 200 |
| C=NC(=C=C(C)C)CCl.O | 247 |

Start: C/C=N\C1(Br)C=CNC1

| product | barrier (kJ/mol) |
|---|---|
| BrC1=CC=NC1.CC=N | 228 |

Start: CPC(N)S.NC1OC(=O)P1

| product | barrier (kJ/mol) |
|---|---|
| CP[C@H](S)NP[C@@H](N)OC=O | 190 |